Lowest calculated barriers found (gas phase, no zero-point energy; products apart; from a machine-learned potential)

product, barrier, reaction energy (kcal/mol)

From C#CC(C)(Cl)CC
C#CC(=C)CC.Cl	52.4 ± 0.5	16.2 ± 0.5  (loss of hydrogen chloride)
CCC(C)=C=CCl	53.1 ± 0.5	-0.9 ± 0.5  ([1,3] shift of a group)
C=C.C=C=C(C)Cl	60.1 ± 0.5	26.7 ± 0.5  (loss of ethylene)
C#CC(CC)CCl	71.8 ± 0.6	0.9 ± 0.5
C#CC(C)(C)CCl	73.3 ± 0.5	-0.9 ± 0.5

---

From CC1=C(S)[C@H]2CCC=C1[C@H]2C
C[C@@H]1C2=CCC[C@@H]1[C@@H]1S[C@]21C	42.0 ± 0.8	-2.7 ± 0.8
CC1=C2[C@@H](C)[C@@H]3CC[C@H]2[C@]13S	50.5 ± 0.8	43.8 ± 0.8  (ring closure (ring of 4))
CC1=C2C=CC[C@H]([C@H]1S)[C@@H]2C	54.8 ± 0.8	3.6 ± 0.8  ([1,5] hydrogen shift)
CC(=C=S)C1=CCCCC1C	70.4 ± 0.8	-25.2 ± 0.8
CC1=C(S)C2CCCC1=C2C	70.7 ± 0.8	5.6 ± 0.8  ([1,3] hydrogen shift)
CC1=C(S)CCCC2C(C)=C12	87.8 ± 0.8	6.3 ± 0.8

---

From C=CN1CC=COC1
C=CC=O.C=CN=C	38.9 ± 0.6	22.3 ± 0.6  (retro-[4+2] cycloaddition)
C[CH-][N+]1=CC=COC1	47.2 ± 0.6	20.3 ± 0.6  ([1,4] hydrogen shift)
C=CCN(C=C)C=O	80.4 ± 0.6	-12.5 ± 0.6

---

From NC=C=C=O
N=CC=C=O	43.6 ± 0.4	-6.9 ± 0.3  ([1,3] hydrogen shift)
NC#CC=O	88.2 ± 0.4	14.3 ± 0.3  ([1,3] hydrogen shift)